Lowest calculated barriers found (gas phase, electronic energies; reactants and products apart; closed-shell steps only; from a machine-learned potential)

Reactant: CC#CC(C)(C#CO)COC
Product: C=C=C1/C(=C/O)C1(C)COC
Barrier: 49 ± 1 kcal/mol
Reaction energy: -4 ± 1 kcal/mol

Reactant: CC#CC(C)(C#CO)COC
Product: CC#CC(C)(C=C=O)COC
Barrier: 61 ± 1 kcal/mol
Reaction energy: -32 ± 1 kcal/mol

Reactant: CC#CC(C)(C#CO)COC
Product: C.CC#CC(C)(C#CO)C=O
Barrier: 90 ± 2 kcal/mol
Reaction energy: -1 ± 1 kcal/mol

Reactant: CC#CC(C)(C#CO)COC
Product: C#CO.CC#C/C(C)=C\OC
Barrier: 101 ± 1 kcal/mol
Reaction energy: +18 ± 1 kcal/mol

Reactant: C=N/N=C/O.N[C@H]1[C@@H]2ON12
Product: C=N/[N+]([CH-]O)=C1/ONC1N
Barrier: 45 ± 1 kcal/mol
Reaction energy: +10 ± 1 kcal/mol

Reactant: C[C@]1(N)CN2CNN1[C@@H]2O
Product: CC1(N)CNCNN1C=O
Barrier: 53 ± 1 kcal/mol
Reaction energy: -11 ± 1 kcal/mol

Reactant: C[C@]1(N)CN2CNN1[C@@H]2O
Product: CC1(N)CN(C=O)CNN1
Barrier: 63 ± 1 kcal/mol
Reaction energy: -17 ± 1 kcal/mol

Reactant: CO[C@](C)(N)[C@H](Cl)CO
Product: CC(=N)C(Cl)CO.CO
Barrier: 59 ± 1 kcal/mol
Reaction energy: +17 ± 1 kcal/mol

Reactant: CO[C@](C)(N)[C@H](Cl)CO
Product: COC(C)([NH3+])[C-](Cl)CO
Barrier: 69 ± 1 kcal/mol
Reaction energy: +62 ± 1 kcal/mol

Reactant: CO[C@](C)(N)[C@H](Cl)CO
Product: C=C(OC)C(Cl)CO.N
Barrier: 74 ± 1 kcal/mol
Reaction energy: +19 ± 1 kcal/mol

Reactant: CO[C@](C)(N)[C@H](Cl)CO
Product: C=O.COC(C)(N)CCl
Barrier: 102 ± 1 kcal/mol
Reaction energy: +23 ± 1 kcal/mol

Reactant: CC(C)(F)CS.CC12[CH-][S+]1O2
Product: C=C(C)OSCC(C)(F)CS
Barrier: 74 ± 2 kcal/mol
Reaction energy: -20 ± 1 kcal/mol

Reactant: C=NC1[BH2-][SH+]C1=C=NC
Product: C=[NH+]C1[BH2-]SC1=C=NC
Barrier: 13 ± 1 kcal/mol
Reaction energy: -3 ± 1 kcal/mol